Loss of bromomethane, calculated barrier (gas phase, no zero-point energy; closed-shell steps only; ±2 kJ/mol)

(barrier; kJ/mol)
CC(C)C(N)(O)CBr → CBr.CC(C)C(=N)O: 334
CC/C(C)=C(/Br)OC → CBr.CCC(C)=C=O: 295
C[Si](C)(Cl)CBr → C=[Si](C)Cl.CBr: 416
CC(C)C(N)(O)CBr → CBr.CC(C)C(N)=O: 295